Loss of ketene: 6 computed examples (gas phase, no zero-point energy; products apart; closed-shell steps only; from a machine-learned potential, ±3 kJ/mol)

barrier, reaction energy in kJ/mol
C=C=C(F)SC(=C)O | C=C=C(F)S.C=C=O | 218 | 66
CC(=O)NS(C)(=O)=O | C=C=O.CS(=N)(=O)O | 256 | 239
CC=C=C(C(C)=O)C(C)=O | C=C=O.CC=C=C=C(C)O | 278 | 199
C=CO/C(C=N)=N/CC | C=C=O.CCN=C=CN | 303 | 117
CCC(O[SiH](N)N)C(C)=O | C=C=O.CCCO[SiH](N)N | 373 | 127
C=C(O)CC(NC)(OC)OO | C=C=O.CNC(C)(OC)OO | 396 | 63